Isomers, calculated energies in kcal/mol (electronic energies, gas phase; best shapes found; ±0.7 kcal/mol)

CS(=O)(=O)[C@H]1CC[C@H](F)C1 < C=S(=O)(O)C1CCC(F)C1 < CS(=O)(O)=C1CCC(F)C1 < C=C(F)CCC=S(C)(=O)O < C=CC(F)CC=S(C)(=O)O
0.0, 45.9, 52.9, 63.4, 64.4